Isomers, calculated energies in kcal/mol (gas phase, electronic energies; best shapes found; machine-learned potential, ±0.5 kcal/mol)

CB(C#[NH+])/C=C/[O-] < C/[B-]([C]N)=C/C#[O+] < C[B-]1(C#[NH+])CC1=O
0.0, 5.8, 13.9